Computed reactions, easiest found (electronic energies, gas phase; reactants and products apart; closed-shell steps only; from a machine-learned potential)

**CC[SiH2]C#CC(C)(C)N**
* C=C.CC(C)(N)C=C=[SiH2], activation energy 273 ± 3 kJ/mol, reaction energy +236 ± 3 kJ/mol
* C#C[SiH2]CC.CC(C)=N, activation energy 286 ± 3 kJ/mol, reaction energy +84 ± 3 kJ/mol
* C#C[SiH2]CC.C=C(C)N, activation energy 286 ± 3 kJ/mol, reaction energy +100 ± 3 kJ/mol
* CC[SiH2]/C=C1/NC1(C)C, activation energy 373 ± 3 kJ/mol, reaction energy +47 ± 3 kJ/mol

---

**Cc1ccoc1O.OCSC[SiH3]**
* CC1=C[C@@H]([SiH2]CSCO)O[C@@H]1O, activation energy 137 ± 4 kJ/mol, reaction energy -66 ± 4 kJ/mol

---

**CCN(C)CC(C)(F)F**
* CCN(C)/C=C(\C)F.F, activation energy 271 ± 3 kJ/mol, reaction energy +98 ± 3 kJ/mol

---

**CC1[OH+][BH-]1C=S**
* CC(O)[BH-]1C=[S+]1, activation energy 48 ± 2 kJ/mol, reaction energy +27 ± 2 kJ/mol
* CC1[S+]=C[BH-]1O, activation energy 104 ± 2 kJ/mol, reaction energy -23 ± 2 kJ/mol
* CC1OB1C=S.[H][H], activation energy 186 ± 2 kJ/mol, reaction energy +68 ± 2 kJ/mol
* C=S.CC1BO1, activation energy 217 ± 2 kJ/mol, reaction energy +61 ± 2 kJ/mol

---

**N/N=C1/[C@@H](O)N[C@](Cl)(Br)[C@H]1F**
* Cl.N/N=C1\[C@H](F)C(Br)=N[C@@H]1O, activation energy 97 ± 4 kJ/mol, reaction energy +54 ± 3 kJ/mol
* Br.N/N=C1\[C@H](F)C(Cl)=N[C@@H]1O, activation energy 97 ± 3 kJ/mol, reaction energy +58 ± 3 kJ/mol
* Br.N/N=C1\C(F)=C(Cl)NC1O, activation energy 119 ± 3 kJ/mol, reaction energy +75 ± 3 kJ/mol
* F.N=NC1=C[C@@](Cl)(Br)N[C@@H]1O, activation energy 180 ± 3 kJ/mol, reaction energy +62 ± 3 kJ/mol
* N/N=C(/C=O)[C@H](F)[C@@](N)(Cl)Br, activation energy 230 ± 3 kJ/mol, reaction energy +18 ± 3 kJ/mol
* N/N=C1/C=N[C@](Cl)(Br)[C@H]1F.O, activation energy 231 ± 3 kJ/mol, reaction energy +47 ± 3 kJ/mol

---

**C=C(N)O[C@@]1(C)CC[C@@H](O)O1**
* C=C1CCC(O)O1.CC(N)=O, activation energy 152 ± 3 kJ/mol, reaction energy -14 ± 3 kJ/mol
* C=C([NH-])[OH+][C@@]1(C)CC[C@@H](O)O1, activation energy 235 ± 3 kJ/mol, reaction energy +215 ± 3 kJ/mol
* C=C(N)OC1(C)CC=CO1.O, activation energy 303 ± 3 kJ/mol, reaction energy +88 ± 3 kJ/mol